Calculated reactions, lowest barriers found (gas phase, electronic energies; products apart; from a machine-learned potential)

# C=NC(=O)Cc1ccncc1

| product | barrier (kJ/mol) | reaction energy (kJ/mol) | kind |
|---|---|---|---|
| O=C1CC2=C[C@@H]3CN1[C@H]2C=N3 | 220 ± 3 | 147 ± 3 |  |
| O=C1CC2=C[C@@H]3N=C[C@H]2CN13 | 318 ± 3 | 293 ± 3 |  |
| C#N.O=CCc1ccncc1 | 326 ± 3 | 57 ± 3 | loss of hydrogen cyanide |
| C1=N[C@@H]2CN=C3CC(=C1)[C@H]2O3 | 366 ± 3 | 232 ± 3 |  |
| C=NC(=O)/C=C1\C=CN=CC1 | 381 ± 3 | 114 ± 3 | [1,3] hydrogen shift |
| C/N=C1/Cc2ccncc2O1 | 390 ± 3 | -14 ± 3 |  |
| O=C1CC2=C=CN=CC2CN1 | 404 ± 9 | 198 ± 3 |  |